C=NCC(C)(C)C with 5 partners: lowest computed barriers found (electronic energies, gas phase; relative to separate molecules; closed-shell steps only; ±0.8 kcal/mol)

barrier and reaction energy in kcal/mol
pyridine → CC(C)(C)/C=N/CN1C=CC=CC1   39   9
hydrogen cyanide → CC(C)(C)/C=N/CC=N   34   -13
1,3-butadiene → C=CC(C)C/N=C/C(C)(C)C   32   -26
imidazole → CN(CC(C)(C)C)n1ccnc1   94   6
pyrrole → CC(C)(C)/C=N/CC1CC=CN1   40   -5